Calculated reaction path (electronic energies, gas phase; ±0.5 kcal/mol)

C/C(Br)=N\C#CN → C=C(Br)N=C=CN ([1,5] hydrogen shift)

Start (Å)
C -0.471 -1.520 1.038
C -0.743 -0.143 1.542
Br -1.604 -0.083 3.237
N -0.482 0.969 0.994
C 0.123 1.037 -0.201
C 0.657 1.224 -1.270
N 1.320 1.437 -2.426
H 0.169 -2.051 1.741
H 0.016 -1.466 0.068
H -1.404 -2.074 0.955
H 1.284 0.678 -3.086
H 1.146 2.329 -2.857

Saddle point (Å), 50.0 kcal/mol above the start
C 0.703 0.798 -0.913
C 0.737 -0.461 -1.544
Br 1.215 -0.526 -3.374
N 0.221 -1.583 -1.062
C -0.319 -1.431 0.134
C -0.734 -0.392 0.786
N -0.883 0.126 2.041
H 0.792 1.668 -1.547
H -0.591 0.484 -0.168
H 1.148 0.890 0.071
H -0.579 -0.474 2.789
H -1.774 0.553 2.228

Product (Å), 3.8 kcal/mol from the start
C 1.727 0.980 -1.094
C 1.136 -0.087 -1.625
Br 1.373 -0.559 -3.434
N 0.358 -1.027 -0.919
C -0.507 -0.641 -0.130
C -1.468 -0.406 0.734
N -1.218 -0.184 2.118
H 2.369 1.613 -1.684
H -2.478 -0.340 0.352
H 1.575 1.201 -0.046
H -0.876 -1.016 2.576
H -2.055 0.117 2.590

Changing bonds at start, saddle and product (Å; atoms numbered as listed): C1-H9 1.09, 1.53, 4.64; C6-H9 3.07, 1.30, 1.08